Calculated barriers for different R in [R]CC(=O)O with phosphine (addition) (electronic energies, gas phase; relative to separate molecules; closed-shell steps only; lowest routes found; ±0.5 kcal/mol)

R = dimethylphosphino: CP(C)CC(=O)O.P → CP(C)CC(O)(O)P

| R | barrier (kcal/mol) | reaction energy (kcal/mol) |
|---|---|---|
| fluoro | 53.3 | 2.3 |
| hydroxy | 54.3 | 1.6 |
| methylthio | 54.6 | 3.8 |
| methoxy | 55.2 | 3.7 |
| formyl | 55.6 | 2.5 |
| H | 55.8 | 5.6 |
| vinyl | 55.9 | 2.9 |
| methyl | 55.9 | 6.0 |
| dimethylphosphino | 56.3 | 3.7 |
| methoxymethyl | 56.3 | 6.5 |
| ethyl | 56.4 | 6.6 |
| fluoromethyl | 56.6 | 6.1 |